Calculated reactions (gas phase, no zero-point energy; relative to separate molecules; from a machine-learned potential)

# C#N.C=CC
→ C=CCC=N: activation energy 147 ± 2 kJ/mol
→ C=CCN=C: activation energy 188 ± 2 kJ/mol
→ C=CC.[C-]#[NH+]: activation energy 212 ± 2 kJ/mol
→ CC1CC=N1: activation energy 216 ± 1 kJ/mol
→ [C-]#[N+]C(C)C: activation energy 260 ± 1 kJ/mol
→ CCCC#N: activation energy 296 ± 2 kJ/mol

---

# C#N.C=C(C)B(O)O
→ C=C(CC=N)B(O)O: activation energy 150 ± 2 kJ/mol
→ C=NCC(=C)B(O)O: activation energy 191 ± 2 kJ/mol
→ C=C(C)/C=N\B(O)O: activation energy 206 ± 2 kJ/mol
→ C=C(C)B(O)OC=N: activation energy 264 ± 2 kJ/mol
→ OB(O)C1CC=NC1: activation energy 305 ± 2 kJ/mol

---

# C#N.C=C(C)C(C)(C)C
→ C=C(CC=N)C(C)(C)C: activation energy 140 ± 3 kJ/mol
→ C=NCC(=C)C(C)(C)C: activation energy 186 ± 3 kJ/mol
→ CC1(C)CC1(C)CC=N: activation energy 239 ± 3 kJ/mol
→ CC(C)(C)C1(C)C=NC1: activation energy 282 ± 9 kJ/mol
→ CC(C)(C)C1(C)CC=N1: activation energy 289 ± 3 kJ/mol
→ C=NCC1(C)CC1(C)C: activation energy 310 ± 3 kJ/mol
→ C/C=N\CC(C)=C(C)C: activation energy 358 ± 3 kJ/mol

---

# C=C(C)[Si](C)(C)C.F
→ C=CC.C[Si](C)(C)F: activation energy 151 ± 3 kJ/mol
→ C.C=C(C)[Si](C)(C)F: activation energy 161 ± 2 kJ/mol
→ CC(C)(F)[Si](C)(C)C: activation energy 166 ± 2 kJ/mol
→ CC(CF)[Si](C)(C)C: activation energy 200 ± 2 kJ/mol
→ C=C[Si](C)(C)C.CF: activation energy 419 ± 2 kJ/mol

---

# C=CC.F
→ CC(C)F: activation energy 182 ± 1 kJ/mol
→ CCCF: activation energy 210 ± 1 kJ/mol
→ C=C(C)F.[H][H]: activation energy 406 ± 1 kJ/mol
→ C.C=CF: activation energy 415 ± 1 kJ/mol
→ C/C=C\F.[H][H]: activation energy 418 ± 1 kJ/mol

---

# C#C/C=C/C.F
→ C#CCC(C)F: activation energy 197 ± 2 kJ/mol
→ C=C(F)/C=C/C: activation energy 202 ± 2 kJ/mol
→ C=C=CC(C)F: activation energy 214 ± 2 kJ/mol
→ C/C=C/C=C/F: activation energy 216 ± 2 kJ/mol
→ C#CC(F)CC: activation energy 224 ± 2 kJ/mol
→ CCC=C=CF: activation energy 267 ± 2 kJ/mol

---

# C/C=C\C(=O)O.F
→ CC(F)C=C(O)O: activation energy 118 ± 2 kJ/mol
→ C/C=C\C(O)(O)F: activation energy 145 ± 2 kJ/mol
→ C/C=C\C(=O)F.O: activation energy 166 ± 2 kJ/mol
→ CC(F)CC(=O)O: activation energy 184 ± 2 kJ/mol
→ CCC(F)C(=O)O: activation energy 236 ± 2 kJ/mol

---

# C=C(C)c1ccc(F)cc1.F
→ CC(C)(F)c1ccc(F)cc1: activation energy 175 ± 3 kJ/mol
→ CC(CF)c1ccc(F)cc1: activation energy 225 ± 3 kJ/mol
→ C=C(C)C1(F)C=CC(F)=CC1: activation energy 258 ± 3 kJ/mol
→ C=C(C)C1=CC=C(F)CC1F: activation energy 258 ± 3 kJ/mol
→ C=C(C)[C@@H]1C=CC(F)=C[C@H]1F: activation energy 266 ± 3 kJ/mol
→ C=C(C)C1C=CC(F)(F)C=C1: activation energy 282 ± 3 kJ/mol
→ C=C(C)C1=C[C@@H](F)[C@H](F)C=C1: activation energy 296 ± 3 kJ/mol

---

# C/C=C/c1ccc(Cl)cc1.F
→ CC(F)Cc1ccc(Cl)cc1: activation energy 194 ± 3 kJ/mol
→ CCC(F)c1ccc(Cl)cc1: activation energy 204 ± 3 kJ/mol
→ CC/C=C1/C=CC(Cl)=CC1F: activation energy 242 ± 3 kJ/mol

---

# C=C(C)CC(C)=O.F
→ C=C(C)CC(C)(O)F: activation energy 139 ± 2 kJ/mol
→ CC(=O)CC(C)(C)F: activation energy 163 ± 2 kJ/mol
→ CC(=O)CC(C)CF: activation energy 212 ± 2 kJ/mol
→ C[C@]1(O)C[C@@](C)(F)C1: activation energy 232 ± 2 kJ/mol

---

# C=C(C)C1CO1.S
→ C=C(C)C(S)CO: activation energy 158 ± 2 kJ/mol
→ CC(C)(S)C1CO1: activation energy 181 ± 2 kJ/mol
→ C[C@@H](CS)[C@@H]1CO1: activation energy 231 ± 2 kJ/mol
→ C[C@@H](CS)[C@H]1CO1: activation energy 232 ± 2 kJ/mol

---

# C#CCC(=C)C.S
→ C=C1CC1(C)CS: activation energy 197 ± 2 kJ/mol
→ C=C(C)CC(=C)S: activation energy 205 ± 2 kJ/mol
→ C#CCC(C)CS: activation energy 215 ± 2 kJ/mol
→ C=C(C)C/C=C/S: activation energy 228 ± 2 kJ/mol